Loss of methane: 5 computed examples (gas phase, electronic energies; relative to the pair in contact; products in contact; closed-shell steps only; from a machine-learned potential, ±0.4 kcal/mol)

(barrier, reaction energy; kcal/mol)
- C=C[O-].CC=N → C.C=CO.[C-]#N: 55.6, -13.7
- CC=N.O=P([O-])(O)O → C.O=P(O)(O)O.[C-]#N: 65.3, -2.9
- CC=N.O=N[O-] → C.O=NO.[C-]#N: 69.7, -1.8
- CC=N.[N-]=[N+]=[N-] → C.[C-]#N.[N-]=[N+]=N: 72.6, 2.2
- CC=N.[Br-] → C.C#N.[Br-]: 83.3, -3.8